Isomers, calculated energies in kcal/mol (electronic energies, gas phase; best shapes found; from a machine-learned potential, ±0.6 kcal/mol)

isomer,energy
CC(C)C(CCl)SN=O,0.0
CC(C)C(S)(CCl)N=O,3.9
CC(C)C([S-])(CCl)[NH+]=O,15.4

isomer,energy
C=C(COC)NC,0.0
C/N=C(/C)COC,0.3
C=C([CH-]OC)[NH2+]C,62.2

isomer,energy
C[C@@]12CO[C@H]3[C@@H]1N3CN2,0.0
CC12COC(=NCN1)C2,16.2
CC12C=C(NCN1)OC2,35.2

isomer,energy
C[C@]1(Br)CC(=S)[C@@](C)(N)C1,0.0
C[C@@H]1C[C@](C)(N)C(=S)[C@@H]1Br,2.5
C[C@@H](CBr)C[C@]1(C)NC1=S,32.9